Lowest calculated barriers found (electronic energies, gas phase; relative to separate molecules; products apart, ions in contact; closed-shell steps only; from a machine-learned potential)

# CN[C@]12C[SiH2][C@H](C1)[C@@H]2C

| product | reaction energy (kcal/mol) | barrier (kcal/mol) |
|---|---|---|
| C/N=C1/C[C@@H]([SiH2]C)[C@@H]1C | 0.2 ± 0.6 | 70.4 ± 0.6 |
| CNC1=C(C)C([SiH2]C)C1 | 4.6 ± 0.6 | 72.9 ± 2.1 |
| C[NH2+][C@@]12[CH-][C@@H]([SiH2]C1)[C@@H]2C | 70.3 ± 0.6 | 78.5 ± 0.6 |
| CCC1C/C(=N/C)C[SiH2]1 | -14.4 ± 0.6 | 82.0 ± 0.6 |
| C/N=C1\C[C@@H]([SiH2]C)[C@@H]1C | -0.6 ± 0.6 | 88.7 ± 0.6 |

# C/C=C/SC=C=C(S)CC

| product | reaction energy (kcal/mol) | barrier (kcal/mol) |
|---|---|---|
| C#C[C@](S)(CC)[C@H](C)C=S | 5.0 ± 0.7 | 31.4 ± 0.7 |
| C/C=C/SC=C=C=S.CC | 18.6 ± 0.7 | 80.2 ± 0.7 |

# Br.CC(=O)NC1CC1

| product | reaction energy (kcal/mol) | barrier (kcal/mol) |
|---|---|---|
| CC(O)(Br)NC1CC1 | 0.5 ± 0.6 | 7.2 ± 0.6 |
| CC/C=[NH+]/C(C)=O.[Br-] | -13.8 ± 0.6 | 23.1 ± 0.6 |